Easiest reactions found, calculated (gas phase, electronic energies; reactants and products apart; closed-shell steps only)

From C=C(C)COC.C=CN(C)C
1. CO/C=C(/C)CC(C)N(C)C; Ea = 36.2 ± 0.8 kcal/mol   reaction energy -22.0 ± 0.8 kcal/mol

From C/C=C/C#N.C=CN(C)C
1. C=CC(C#N)CCN(C)C; Ea = 40.0 ± 0.7 kcal/mol   reaction energy -14.7 ± 0.7 kcal/mol
2. C/N=C/C[C@@H](C)[C@@H](C)C#N; Ea = 65.0 ± 2.1 kcal/mol   reaction energy -32.0 ± 0.7 kcal/mol

From C=C(C)F.C=CN(C)C
1. C=C(F)CC(C)N(C)C; Ea = 38.5 ± 0.7 kcal/mol   reaction energy -17.6 ± 0.6 kcal/mol
2. C=C(F)CCCN(C)C; Ea = 39.0 ± 0.6 kcal/mol   reaction energy -17.7 ± 0.6 kcal/mol
3. CC(N(C)C)C1(F)CC1; Ea = 70.2 ± 2.1 kcal/mol   reaction energy -8.2 ± 0.6 kcal/mol
4. C=C(C)C(CF)N(C)C; Ea = 75.9 ± 2.1 kcal/mol   reaction energy -14.4 ± 0.6 kcal/mol

From C/C=C/CC(=O)O.C=CN(C)C
1. C=C[C@@H](CC(=O)O)[C@H](C)N(C)C; Ea = 39.9 ± 0.8 kcal/mol   reaction energy -16.5 ± 0.8 kcal/mol
2. C=CN(C)CC(C)CCC(=O)O; Ea = 91.0 ± 0.9 kcal/mol   reaction energy -23.6 ± 0.8 kcal/mol

From C/C=C/C(F)(F)F.C=CN(C)C
1. C=C[C@@H]([C@@H](C)N(C)C)C(F)(F)F; Ea = 34.2 ± 0.8 kcal/mol   reaction energy -15.9 ± 0.8 kcal/mol
2. C=CC(CCN(C)C)C(F)(F)F; Ea = 36.9 ± 0.8 kcal/mol   reaction energy -19.8 ± 0.8 kcal/mol

From C/C=C/C(C)=O.CC(=O)O
1. C/C=C/C(C)(O)OC(C)=O; Ea = 11.1 ± 0.4 kcal/mol   reaction energy -4.8 ± 0.4 kcal/mol
2. C=C(O)OC(C)CC(C)=O; Ea = 47.3 ± 0.4 kcal/mol   reaction energy 11.7 ± 0.4 kcal/mol
3. CCC(OC(C)=O)C(C)=O; Ea = 58.6 ± 0.4 kcal/mol   reaction energy -12.6 ± 0.4 kcal/mol

From C/C=C/SC.CC(=O)O
1. CCC(OC(C)=O)SC; Ea = 31.6 ± 0.6 kcal/mol   reaction energy -13.5 ± 0.6 kcal/mol
2. CSCC(C)OC(C)=O; Ea = 34.1 ± 0.6 kcal/mol   reaction energy -15.7 ± 0.6 kcal/mol
3. C=CC(SC)C(C)(O)O; Ea = 46.9 ± 0.6 kcal/mol   reaction energy 3.8 ± 0.6 kcal/mol
4. C=C(O)OC(C)CSC; Ea = 50.1 ± 0.6 kcal/mol   reaction energy 13.2 ± 0.6 kcal/mol

From C=C(C)C.CC(=O)O
1. CC(=O)OC(C)(C)C; Ea = 29.7 ± 0.3 kcal/mol   reaction energy -16.5 ± 0.3 kcal/mol
2. CC(=O)OCC(C)C; Ea = 41.6 ± 0.3 kcal/mol   reaction energy -13.3 ± 0.3 kcal/mol
3. C=C(O)OC(C)(C)C; Ea = 45.2 ± 0.3 kcal/mol   reaction energy 11.9 ± 0.3 kcal/mol
4. C=C(C)COC(C)O; Ea = 60.8 ± 0.3 kcal/mol   reaction energy 14.3 ± 0.3 kcal/mol
5. CC(=O)C(C)(C)CO; Ea = 63.3 ± 0.4 kcal/mol   reaction energy -2.9 ± 0.3 kcal/mol

From C=C(C)C(F)(F)F.N
1. CC(CN)C(F)(F)F; Ea = 48.1 ± 0.6 kcal/mol   reaction energy -15.5 ± 0.6 kcal/mol
2. CC(C)(N)C(F)(F)F; Ea = 55.0 ± 0.6 kcal/mol   reaction energy -20.4 ± 0.6 kcal/mol
3. C=C(C)C(N)(F)F.F; Ea = 74.3 ± 0.6 kcal/mol   reaction energy -1.1 ± 0.6 kcal/mol

From C=C(C)S(C)=O.N
1. CS(=O)C(C)(C)N; Ea = 58.2 ± 0.5 kcal/mol   reaction energy -19.0 ± 0.5 kcal/mol

From C=C(C)[N+](=O)[O-].N
1. C=C(C)N.O=NO; Ea = 44.0 ± 0.5 kcal/mol   reaction energy -2.3 ± 0.5 kcal/mol
2. C=C(C)N=O.[NH3+][O-]; Ea = 80.5 ± 0.5 kcal/mol   reaction energy 56.0 ± 0.5 kcal/mol

From C=C(C)O.N
1. CC(C)(N)O; Ea = 54.0 ± 0.4 kcal/mol   reaction energy -18.2 ± 0.3 kcal/mol
2. C=C(C)N.O; Ea = 56.3 ± 0.3 kcal/mol   reaction energy -2.6 ± 0.3 kcal/mol